Computed reactions, easiest found (electronic energies, gas phase; reactants and products apart)

Reactions of C=C(SC)S[C@@H]1C[C@H]1CS

| product | barrier (kcal/mol) | reaction energy (kcal/mol) |
|---|---|---|
| CSC(=S)CC/C=C/CS | 53.4 ± 0.8 | -18.3 ± 0.7 |
| CS[C@@H]1CSC[C@@H]2C[C@H]2S1 | 63.0 ± 0.7 | -8.5 ± 0.7 |
| CS[C@H]1CSC[C@@H]2C[C@H]2S1 | 64.3 ± 0.7 | -8.5 ± 0.7 |
| C=C(SC)SC(C)/C=C/S | 78.5 ± 2.1 | -6.6 ± 0.7 |
| C=C(SC)SC1CC1.C=S | 83.7 ± 0.7 | 28.7 ± 0.7 |

Reactions of S=C1OCCO1.SC1=C(Cl)SC1

| product | barrier (kcal/mol) | reaction energy (kcal/mol) |
|---|---|---|
| S=C1CSC1(Cl)C1(S)OCCO1 | 26.1 ± 0.9 | -9.7 ± 0.8 |
| SC1(SC2=C(Cl)SC2)OCCO1 | 28.2 ± 0.9 | -4.8 ± 0.8 |
| SC1=CSC1(Cl)C1(S)OCCO1 | 40.6 ± 0.9 | -5.8 ± 0.8 |
| SC1=CSC1(Cl)SC1OCCO1 | 47.6 ± 0.8 | -0.8 ± 0.8 |

Reactions of CCCC(F)(OC)N(C)C

| product | barrier (kcal/mol) | reaction energy (kcal/mol) |
|---|---|---|
| CC/C=C(\OC)N(C)C.F | 36.5 ± 0.7 | 20.8 ± 0.7 |
| CCCC(=O)F.CN(C)C | 60.8 ± 0.7 | -1.2 ± 0.7 |

Reactions of C=C(Br)[SiH](C)CN

| product | barrier (kcal/mol) | reaction energy (kcal/mol) |
|---|---|---|
| C=C[Si](C)(Br)CN | 51.0 ± 0.5 | -36.9 ± 0.5 |
| C/[SiH]=C(/C)Br.C=N | 55.8 ± 0.5 | 46.6 ± 0.5 |
| Br.C#C[SiH](C)CN | 58.1 ± 0.5 | 25.5 ± 0.5 |
| C=C(Br)C[SiH](C)N | 71.0 ± 0.7 | -26.1 ± 0.5 |